Easiest reactions found, calculated (electronic energies, gas phase; relative to the pair in contact; products in contact; closed-shell steps only; machine-learned potential)

From CC(=O)NC1C=CCC1.[Cl-]

| product | reaction energy (kcal/mol) | barrier (kcal/mol) |
|---|---|---|
| CC(=N)[O-].ClC1C=CCC1 | 47.2 ± 0.7 | 87.8 ± 0.7 |
| [CH2-]C(/C=C\CCl)NC(C)=O | 85.1 ± 0.7 | 89.9 ± 0.7 |

From C1=CCCC1.[Cl-]

| product | reaction energy (kcal/mol) | barrier (kcal/mol) |
|---|---|---|
| [CH-]=CCCCCl | 75.4 ± 0.4 | 78.2 ± 0.4 |

From SC1C=CCC1.[Cl-]

| product | reaction energy (kcal/mol) | barrier (kcal/mol) |
|---|---|---|
| ClC1C=CCC1.[SH-] | 18.7 ± 0.5 | 30.0 ± 0.5 |
| C=C/C=C\CCl.[SH-] | 39.0 ± 0.5 | 70.6 ± 0.5 |

From CC(C)C1C=CCC1.[Cl-]

| product | reaction energy (kcal/mol) | barrier (kcal/mol) |
|---|---|---|
| [CH-]=CCCC(Cl)C(C)C | 75.9 ± 0.6 | 82.5 ± 0.6 |

From C=CCC1C=CCC1.[Cl-]

| product | reaction energy (kcal/mol) | barrier (kcal/mol) |
|---|---|---|
| [CH-]=CC(CC=C)CCCl | 71.4 ± 0.7 | 105.0 ± 2.1 |

From FC(F)(F)OC1C=CCC1.[Cl-]

| product | reaction energy (kcal/mol) | barrier (kcal/mol) |
|---|---|---|
| ClC1C=CCC1.[O-]C(F)(F)F | -0.9 ± 0.8 | 18.6 ± 0.8 |
| C1=CCC=C1.OC(F)(F)F.[Cl-] | -7.9 ± 0.8 | 34.7 ± 0.8 |
| C=CCC(=C)OC(F)(F)F.[Cl-] | 19.1 ± 0.8 | 80.1 ± 0.8 |